Loss of acetaldehyde, calculated (electronic energies, gas phase; relative to the pair in contact; products in contact; ±0.03 eV)

reaction energy, barrier in eV
- C#CCCC(=O)OC(C)=O.[BH4-] → B.C#CCCC(=O)[O-].CC=O: 0.52, 0.79
- CC(=O)OC(=O)CCl.[BH4-] → B.CC=O.O=C([O-])CCl: 0.35, 0.74
- CC(=O)OC(=O)CS(C)=O.[BH4-] → B.CC=O.CS(=O)CC(=O)[O-]: 0.53, 0.79
- C=CCC(=O)OC(C)=O.[BH4-] → B.C=CCC(=O)[O-].CC=O: 0.65, 0.83
- CC(=O)OC(=O)CF.[BH4-] → B.CC=O.O=C([O-])CF: 0.33, 0.70